[R]C(Br)CC(F)(F)F (loss of hydrogen bromide): calculated barriers for 5 substituents R (gas phase, electronic energies; products apart; closed-shell steps only; lowest routes found; from a machine-learned potential, ±0.7 kcal/mol)

R = tert-butyl: CC(C)(C)C(Br)CC(F)(F)F → Br.CC(C)(C)/C=C/C(F)(F)F

| R | barrier (kcal/mol) | reaction energy (kcal/mol) |
|---|---|---|
| H | 64.1 | 23.2 |
| tert-butyl | 52.4 | 19.6 |
| 2-furyl | 45.2 | 17.3 |
| isopropyl | 54.0 | 20.9 |
| methylsulfinyl | 57.5 | 21.6 |